Calculated reactions, lowest barriers found (electronic energies, gas phase; products apart; closed-shell steps only)

product, barrier, reaction energy (kcal/mol)

C[C@@H]1N[C@@H](O)O[C@@]1(C)N
C[C@H](NC=O)[C@](C)(N)O	37.9 ± 0.6	-8.7 ± 0.7
C[C@@H]1N=CO[C@@]1(C)N.O	44.4 ± 0.6	6.6 ± 0.6
C[C@H](N)[C@](C)(N)OC=O	44.8 ± 0.6	-4.2 ± 0.6
C=C(N)C(C)NC(O)O	50.6 ± 0.6	13.2 ± 0.7
CC(=N)C(C)NC(O)O	59.5 ± 0.6	11.7 ± 0.7
C=C[C@](C)(N)O[C@@H](N)O	75.8 ± 0.6	20.5 ± 0.6

CN1CC1(C)Br
CBr.CC1=NC1	57.7 ± 0.5	21.5 ± 0.4
Br.CC1=CN1C	59.5 ± 0.5	56.7 ± 0.4
C=NCC(C)Br	61.1 ± 2.0	-14.8 ± 0.4
C=NC(C)(C)Br	61.4 ± 2.1	-20.0 ± 0.4
C[C@@H]1[C@H](Br)N1C	102.8 ± 0.5	0.3 ± 0.4

CCC[C@@]1(C(C)=O)C[C@@H]1C
C=CC/C(CCC)=C(/C)O	40.0 ± 0.4	8.4 ± 0.4